Calculated barriers (electronic energies, gas phase; machine-learned potential)

reaction, barrier (kJ/mol)
C[C@@]12CCO[C@@H]1S2 -> CC1OCCC1=S | 217 ± 2
C[C@@]12CCO[C@@H]1S2 -> CC1=CCOC1S | 247 ± 2
C[C@@]12CCO[C@@H]1S2 -> C=C1CCOC1S | 249 ± 2
C[C@@]12CCO[C@@H]1S2 -> CC1(C=O)CCS1 | 254 ± 9
C[C@@]12CCO[C@@H]1S2 -> CC(=S)C1CCO1 | 291 ± 2
C=COC(N)N(C)O -> CC=O.CN(O)C=N | 125 ± 2
C=COC(N)N(C)O -> C=CO.CN(O)C=N | 158 ± 2
C=COC(N)N(C)O -> C[C@@H]1O[C@H](N)N(C)O1 | 212 ± 2
C=COC(N)N(C)O -> C=COC(N)N=C.O | 266 ± 2
C=COC(N)N(C)O -> CCC=O.N/C=N\O | 377 ± 2